[R]C=CSCC=C ([3,3] sigmatropic shift): computed barriers against R (gas phase, no zero-point energy; lowest routes found; from a machine-learned potential)

R = vinyl: C=C/C=C/SCC=C → C=CCC(C=C)C=S

R,barrier / kcal/mol,reaction energy / kcal/mol
oxiranyl,25.7 ± 0.6,+0.1 ± 0.6
methylthio,31.6 ± 0.6,-2.2 ± 0.6
dimethylphosphino,32.0 ± 0.6,0.0 ± 0.6
phenyl,31.2 ± 0.8,+1.8 ± 0.8
propynyl,31.7 ± 0.6,+2.3 ± 0.6
acetoxy,31.9 ± 0.7,-2.6 ± 0.7
acetyl,26.7 ± 0.6,+2.4 ± 0.6
phenoxy,31.5 ± 0.9,-1.2 ± 0.9
silyl,26.4 ± 0.5,-0.1 ± 0.5
4-(trifluoromethyl)phenyl,31.6 ± 1.1,+2.9 ± 1.1
formyl,28.4 ± 0.6,+5.9 ± 0.6
methoxycarbonyl,32.4 ± 0.7,+2.5 ± 0.7
hydroxy,25.5 ± 0.5,-1.7 ± 0.5
cyano,32.5 ± 0.6,+3.6 ± 0.6
benzyl,25.2 ± 0.9,-0.8 ± 0.9
2-hydroxyethyl,25.0 ± 0.6,-0.6 ± 0.6
methyl,24.4 ± 0.5,-1.2 ± 0.5
methoxymethyl,24.7 ± 0.6,-2.0 ± 0.6
carboxy,32.6 ± 0.6,+4.0 ± 0.6
fluoromethyl,24.9 ± 0.6,-0.8 ± 0.6
trimethylsilyl,31.4 ± 0.7,-2.8 ± 0.7
propargyl,31.1 ± 0.6,-2.0 ± 0.6
H,24.5 ± 0.5,-1.9 ± 0.4
4-methylphenyl,31.4 ± 0.9,+1.8 ± 0.9
allyl,25.9 ± 0.7,-1.1 ± 0.6
tert-butyl,32.2 ± 0.7,+0.9 ± 0.7
aminomethyl,24.1 ± 0.6,-1.7 ± 0.6
dimethylamino,32.3 ± 0.6,+5.7 ± 0.6
trifluoromethyl,31.6 ± 0.7,-0.5 ± 0.7
carbamoyl,31.8 ± 0.6,+1.1 ± 0.6
methylsulfonyl,30.4 ± 0.7,-1.0 ± 0.7
4-pyridyl,25.5 ± 0.8,+1.9 ± 0.8
cyclopropyl,24.8 ± 0.6,-0.3 ± 0.6
chloromethyl,31.4 ± 0.6,-0.6 ± 0.6
mercapto,24.9 ± 0.5,-1.9 ± 0.5
hydroxymethyl,30.4 ± 0.6,-2.6 ± 0.6
cyanomethyl,31.0 ± 0.6,-0.8 ± 0.6
isopropyl,26.6 ± 0.6,-0.4 ± 0.6
cyclobutyl,26.7 ± 0.7,-1.0 ± 0.7
acetamido,26.7 ± 0.7,-0.7 ± 0.7
4-chlorophenyl,31.9 ± 0.9,+2.7 ± 0.9
vinyl,32.3 ± 0.6,+4.0 ± 0.6
2-oxopropyl,24.5 ± 0.7,-1.6 ± 0.7
difluoromethyl,25.9 ± 0.6,-0.9 ± 0.6
carboxymethyl,32.0 ± 0.7,-2.4 ± 0.7
4-cyanophenyl,26.2 ± 1.0,+3.2 ± 1.0
ethynyl,26.1 ± 0.6,+2.6 ± 0.6